Partners for COC=C=O: lowest computed barriers found (gas phase, no zero-point energy; relative to separate molecules)

| partner | products | barrier (kcal/mol) | reaction energy (kcal/mol) |
|---|---|---|---|
| N,N-dimethylvinylamine | CO[C@H]1C(=O)C[C@H]1N(C)C | 1.6 ± 0.7 | -31.1 ± 0.7 |
| vinyl alcohol | CO/C=C(\O)CC=O | 3.6 ± 0.3 | -39.2 ± 0.3 |
| formic acid | CO/C=C(\O)OC=O | 5.6 ± 0.3 | -17.3 ± 0.3 |
| hydroxyborane | COC(BO)C=O | 6.8 ± 0.5 | -45.3 ± 0.5 |
| 1,3-butadiene | C=C[C@H]1CC(=O)[C@H]1OC | 9.7 ± 0.4 | -33.7 ± 0.4 |
| hydrogen chloride | COCC(=O)Cl | 14.7 ± 0.4 | -38.1 ± 0.4 |
| ammonia | CO/C=C(/N)O | 17.5 ± 0.4 | -25.2 ± 0.4 |
| dimethylborane | COC[C]OB(C)C | 17.6 ± 0.6 | -14.7 ± 0.6 |
| pyrrole | CO[C@H]1C(=O)[C@@H]2C=CN[C@@H]21 | 19.4 ± 0.7 | -14.5 ± 0.7 |
| silane | COC([SiH3])C=O | 19.5 ± 0.5 | -37.4 ± 0.4 |
| methanethiol | COCC(=O)SC | 19.6 ± 0.5 | -46.0 ± 0.5 |
| hydrogen sulfide | COCC(=O)S | 24.1 ± 0.5 | -41.2 ± 0.4 |
| hydrogen fluoride | COCC(=O)F | 25.2 ± 0.4 | -40.5 ± 0.4 |
| phosphine | COC(P)C=O | 25.2 ± 0.5 | -33.4 ± 0.5 |
| water | COC=C(O)O | 29.0 ± 0.3 | -22.0 ± 0.2 |
| dimethylamine | CNCC(C=O)OC | 33.2 ± 0.6 | -36.7 ± 0.6 |